Computed reactions, easiest found (gas phase, no zero-point energy; relative to separate molecules; products in contact)

{
  "reactant": "CC(=N)C#N.O=[O+][O-]",
  "reactions_kcal_mol": [
    {
      "product": "CC(=N)C1=NOOO1",
      "barrier": 18.8,
      "reaction_energy": -20.4,
      "error": 0.6,
      "type": "[3+2] cycloaddition"
    }
  ]
}

---

{
  "reactant": "CC(=N)N.O=[O+][O-]",
  "reactions_kcal_mol": [
    {
      "product": "CC1(N)NOOO1",
      "barrier": 14.2,
      "reaction_energy": -21.8,
      "error": 2.1,
      "type": "[3+2] cycloaddition"
    }
  ]
}

---

{
  "reactant": "N=CCCCO.O=[O+][O-]",
  "reactions_kcal_mol": [
    {
      "product": "N=C(CCCO)OOO",
      "barrier": 18.9,
      "reaction_energy": -56.9,
      "error": 2.1,
      "type": "addition"
    },
    {
      "product": "[NH+]#CCCCO.[O-]OO",
      "barrier": 21.4,
      "reaction_energy": 14.5,
      "error": 2.1,
      "type": "hydrogen transfer between molecules"
    }
  ]
}

---

{
  "reactant": "N=CCCCl.Oc1ccccc1",
  "reactions_kcal_mol": [
    {
      "product": "O[C@@]12C=C[C@@H](C=C1)[C@H](CCCl)N2",
      "barrier": 38.5,
      "reaction_energy": 11.2,
      "error": 0.8,
      "type": "[4+2] cycloaddition"
    },
    {
      "product": "N=CC(CCl)C1(O)C=CCC=C1",
      "barrier": 66.7,
      "reaction_energy": 12.8,
      "error": 0.9,
      "type": "addition"
    }
  ]
}

---

{
  "reactant": "N#CCCC=N.Oc1ccccc1",
  "reactions_kcal_mol": [
    {
      "product": "N#CCC[C@H]1N[C@@]2(O)C=C[C@@H]1C=C2",
      "barrier": 38.7,
      "reaction_energy": 12.3,
      "error": 0.9,
      "type": "[4+2] cycloaddition"
    },
    {
      "product": "N#CC/C=C\\NC1CC=CC=C1O",
      "barrier": 54.9,
      "reaction_energy": 16.2,
      "error": 0.9,
      "type": "addition"
    },
    {
      "product": "N#CC[C@H](C=N)[C@@H]1C=C[C@@H](O)C=C1",
      "barrier": 73.6,
      "reaction_energy": 16.5,
      "error": 0.9,
      "type": "addition"
    }
  ]
}

---

{
  "reactant": "N=CCCC(=O)O.Oc1ccccc1",
  "reactions_kcal_mol": [
    {
      "product": "N[C@H](CCC(=O)O)[C@@H]1C=CC=CC1=O",
      "barrier": 21.6,
      "reaction_energy": 0.0,
      "error": 1.0,
      "type": "addition"
    },
    {
      "product": "O=C(O)C/C=C\\NC1C=CC=C(O)C1",
      "barrier": 61.2,
      "reaction_energy": 16.4,
      "error": 1.0,
      "type": "addition"
    },
    {
      "product": "O=C(O)CC/C=N/[C@@H]1C=C[C@@H](O)C=C1",
      "barrier": 67.5,
      "reaction_energy": 21.0,
      "error": 1.0,
      "type": "addition"
    }
  ]
}

---

{
  "reactant": "CC(=N)C#N.Oc1ccccc1",
  "reactions_kcal_mol": [
    {
      "product": "CC(=N)C(=N)C1C=CC=CC1=O",
      "barrier": 30.8,
      "reaction_energy": 7.7,
      "error": 0.8,
      "type": "addition"
    },
    {
      "product": "CC(=N)/C=N/C1C=CC=CC1=O",
      "barrier": 51.0,
      "reaction_energy": 15.7,
      "error": 0.8,
      "type": "addition"
    },
    {
      "product": "CC(=N)C(=N)Oc1ccccc1",
      "barrier": 52.5,
      "reaction_energy": -8.8,
      "error": 0.8,
      "type": "addition"
    },
    {
      "product": "CC1=C=N[C@H]2C(O)=CC=C[C@H]2N1",
      "barrier": 63.5,
      "reaction_energy": 55.0,
      "error": 0.8,
      "type": "[4+2] cycloaddition"
    },
    {
      "product": "C[C@](N)(C#N)[C@H]1C=C=C(O)C=C1",
      "barrier": 71.6,
      "reaction_energy": 53.5,
      "error": 0.9,
      "type": "addition"
    },
    {
      "product": "CC1=C=N[C@H]2C=C(O)C=C[C@H]2N1",
      "barrier": 71.8,
      "reaction_energy": 56.6,
      "error": 0.9,
      "type": "[4+2] cycloaddition"
    }
  ]
}

---

{
  "reactant": "CSC(C)=N.Oc1ccccc1",
  "reactions_kcal_mol": [
    {
      "product": "CS[C@](C)(N)[C@H]1C=CC=CC1=O",
      "barrier": 25.1,
      "reaction_energy": 6.8,
      "error": 0.9,
      "type": "addition"
    },
    {
      "product": "CS[C@]1(C)N[C@@]2(O)C=C[C@@H]1C=C2",
      "barrier": 45.6,
      "reaction_energy": 20.7,
      "error": 0.8,
      "type": "[4+2] cycloaddition"
    },
    {
      "product": "C=C(NC1(O)C=CC=CC1)SC",
      "barrier": 62.0,
      "reaction_energy": 23.1,
      "error": 0.9,
      "type": "addition"
    }
  ]
}

---

{
  "reactant": "C=CC(C)=N.Oc1ccccc1",
  "reactions_kcal_mol": [
    {
      "product": "CC1=CC[C@H]2C(O)=CC=C[C@H]2N1",
      "barrier": 36.0,
      "reaction_energy": -3.3,
      "error": 0.9,
      "type": "[4+2] cycloaddition"
    },
    {
      "product": "CC1=CC[C@H]2C=CC(O)=C[C@H]2N1",
      "barrier": 36.1,
      "reaction_energy": -3.0,
      "error": 0.9,
      "type": "[4+2] cycloaddition"
    }
  ]
}

---

{
  "reactant": "C=P.CCC(C)=N",
  "reactions_kcal_mol": [
    {
      "product": "C=C(CC)NPC",
      "barrier": 19.9,
      "reaction_energy": -27.9,
      "error": 0.5,
      "type": "addition"
    },
    {
      "product": "C=C(CC)NCP",
      "barrier": 26.7,
      "reaction_energy": -13.8,
      "error": 0.5,
      "type": "addition"
    }
  ]
}

---

{
  "reactant": "C=P.C[Si](C)(C)CC=N",
  "reactions_kcal_mol": [
    {
      "product": "CPN/C=C/[Si](C)(C)C",
      "barrier": 16.0,
      "reaction_energy": -33.6,
      "error": 0.6,
      "type": "addition"
    },
    {
      "product": "CP/N=C\\C[Si](C)(C)C",
      "barrier": 27.4,
      "reaction_energy": -32.3,
      "error": 0.6,
      "type": "addition"
    },
    {
      "product": "C=PC(N)C[Si](C)(C)C",
      "barrier": 38.2,
      "reaction_energy": -19.1,
      "error": 0.6,
      "type": "addition"
    },
    {
      "product": "CPC[Si](C)(C)CC=N",
      "barrier": 63.2,
      "reaction_energy": -28.8,
      "error": 0.6
    },
    {
      "product": "C[Si](C)(C)C1CNPC1",
      "barrier": 65.1,
      "reaction_energy": -41.0,
      "error": 0.6
    }
  ]
}

---

{
  "reactant": "C=P.CC(=N)P(C)C",
  "reactions_kcal_mol": [
    {
      "product": "C=C(NPC)P(C)C",
      "barrier": 18.6,
      "reaction_energy": -29.1,
      "error": 0.6,
      "type": "addition"
    },
    {
      "product": "C=PNC(C)P(C)C",
      "barrier": 32.0,
      "reaction_energy": -29.0,
      "error": 0.6,
      "type": "addition"
    },
    {
      "product": "CCPN/C(C)=P\\C",
      "barrier": 59.7,
      "reaction_energy": -28.2,
      "error": 0.6
    }
  ]
}